[1,3] shift of a group, calculated barrier and reaction energy (gas phase, no zero-point energy; closed-shell steps only; from a machine-learned potential)

(barrier, reaction energy; eV)
CC(=C=O)C1(S)O[SiH2]1 | CC1=C(S)[SiH2]OC1=O | 0.48 ± 0.02 | -2.78 ± 0.02
C=C1N[C@]1(Cl)[Si@@](C)(O)Cl | C[Si@](O)(Cl)[C@]1(Cl)CC1=N | 1.29 ± 0.09 | -0.23 ± 0.03
C#C/C(=C/C)N=O | CC=C=C=CN=O | 1.86 ± 0.02 | 0.30 ± 0.02
C#CC(O)(F)OCSO | OSCOC(O)=C=CF | 2.32 ± 0.03 | 0.40 ± 0.03
CC(=O)OPCS(C)(=O)=O | C=S(C)(=O)OPOC(C)=O | 2.33 ± 0.03 | 1.48 ± 0.03
CPC(C)=O | COC(C)=P | 3.49 ± 0.02 | 0.83 ± 0.02